Substituent effects on [R]CCC(Br)C(=O)O (loss of hydrogen bromide), calculated (electronic energies, gas phase; products apart; closed-shell steps only; lowest routes found; from a machine-learned potential, ±0.7 kcal/mol)

R = trifluoromethoxy: O=C(O)C(Br)CCOC(F)(F)F → Br.O=C(O)/C=C/COC(F)(F)F

barrier, reaction energy (kcal/mol)
R = methoxycarbonyl, 61.2, 18.1
R = cyanomethyl, 61.1, 16.9
R = 2-hydroxyethyl, 58.7, 15.5
R = trifluoromethoxy, 61.5, 17.1
R = H, 58.3, 15.5